Loss of hydrogen fluoride, calculated reaction energy (electronic energies, gas phase; products apart; closed-shell steps only; ±0.6 kcal/mol)

reaction energy in kcal/mol
- CC[C@H](CN)[C@@](C)(N)F → CCC(CN)C(C)=N.F: 15.8
- CC1(F)CCCN1N → C=C1CCCN1N.F: 18.4
- C=C=NC(C)(O)F → C=C=NC(C)=O.F: 6.7
- C[C@H](F)[C@@H](O)C(F)=C=O → C=CC(O)C(F)=C=O.F: 18.1
- CCSC(Cl)/N=C(/F)S → CCSC(Cl)N=C=S.F: -2.6
- C=C[C@H](C(N)=S)[C@H](O)F → C=CC(C=O)C(N)=S.F: 13.4